Computed reactions and barriers (gas phase, no zero-point energy; reactants and products apart; closed-shell steps only)

CC(=S)[C:1]1([Br:2])CC[CH2:3]C=N1 → CC(=S)[C:1]1=NC=[CH:3]CC1.[BrH:2] (loss of hydrogen bromide): broken C1–Br2, C3–H4; formed Br2–H4; activation energy 147 ± 3 kJ/mol   energy change 54 ± 3 kJ/mol

CC(=S)[C:1]1([Br:2])CCC[CH:3]=N1 → CC(=S)[C:1]1=N[CH:3]([Br:2])CCC1 ([1,3] shift of a group): broken C1–Br2; formed Br2–C3; activation energy 163 ± 9 kJ/mol   energy change -20 ± 3 kJ/mol

BrC1(C([CH3:1])=[S:2])CCC[CH:3]=[N:4]1 → Br[C@@]12CCC[C@@H:3]([S:2]C1=[CH2:1])[NH:4]2 (rearrangement): broken C1–H5; formed S2–C3, N4–H5; activation energy 184 ± 3 kJ/mol   energy change -47 ± 3 kJ/mol

C[C:1](C1(Br)CC[CH2:3]C=[N:4]1)=[S:2] → C[C@@H:1]1[C@@]2(Br)CC[CH:3]=C[N:4]2[S:2]1 (rearrangement): broken C3–H5; formed C1–H5, S2–N4; activation energy 231 ± 9 kJ/mol   energy change 53 ± 3 kJ/mol

S=[C:2]([CH3:1])[C:3]1(Br)CCC[CH:4]=N1 → Br[C:3]1=N[CH2:4]CCC1.S=[C:2]=[CH2:1] (fragmentation): broken C1–H5, C2–C3; formed C4–H5; activation energy 286 ± 3 kJ/mol   energy change 113 ± 3 kJ/mol

CC(=[CH2:1])[O:2][PH2:3] → CC([CH2:1][PH2:3])=[O:2] ([1,3] shift of a group): broken O2–P3; formed C1–P3; activation energy 178 ± 2 kJ/mol   energy change -38 ± 1 kJ/mol

C=[C:1]([CH3:2])[O:3]P → C=[C:1]=[CH2:2].P[OH:3] (fragmentation): broken C1–O3, C2–H4; formed O3–H4; activation energy 331 ± 2 kJ/mol   energy change 131 ± 2 kJ/mol

C[C:2](=[CH2:1])[O:3]P → C[C:2]#[CH:1].P[OH:3] (fragmentation): broken C1–H4, C2–O3; formed O3–H4; activation energy 333 ± 2 kJ/mol   energy change 126 ± 2 kJ/mol

C[C:1]1([O:2][PH2:3])C[O:4]1 → C[C:1](C[O:4][PH2:3])=[O:2] (rearrangement): broken C1–O4, O2–P3; formed P3–O4; activation energy 143 ± 2 kJ/mol   energy change -80 ± 2 kJ/mol

C[C:1]1(OP)[CH2:2][O:3]1 → C[CH:1](OP)[CH:2]=[O:3] (rearrangement): broken C1–O3, C2–H4; formed C1–H4; activation energy 210 ± 2 kJ/mol   energy change -61 ± 2 kJ/mol

PO[C:2]1([CH3:1])C[O:3]1 → PO[C:2](C[OH:3])=[CH2:1] (rearrangement): broken C1–H4, C2–O3; formed O3–H4; activation energy 238 ± 2 kJ/mol   energy change -23 ± 2 kJ/mol

P[O:3][C:2]1([CH3:1])CO1 → C1O[C:2]1=[CH2:1].P[OH:3] (fragmentation): broken C1–H4, C2–O3; formed O3–H4; activation energy 295 ± 2 kJ/mol   energy change 127 ± 2 kJ/mol

C[C:1]1([O:2][PH2:3])[CH2:4][O:5]1 → C[C:1]([CH3:4])=[O:5].[O:2]=[PH:3] (loss of acetone): broken C1–O2, P3–H6, C4–O5; formed C4–H6; activation energy 298 ± 9 kJ/mol   energy change -44 ± 2 kJ/mol

C[C@@H:1]1C2=C[O:4][C@H:3](O2)[S:2]1 → C/[CH:1]=C(/C=[O:4])O[CH:3]=[S:2] (rearrangement): broken C1–S2, C3–O4; activation energy 33 ± 2 kJ/mol   energy change -162 ± 2 kJ/mol

C[C@H:1]1S[C@@H]2O[CH:2]=[C:3]1O2 → C[C@H:1]1S[C@@H]2O[C@H:2]1[C:3]O2 ([1,2] shift of a group): broken C1–C3; formed C1–C2; activation energy 103 ± 2 kJ/mol   energy change -7 ± 2 kJ/mol

C[Si@H]1CCO[C@@:1]2([F:2])C[C@@H:3]12 → C[SiH]1CCO[C:1]2=[C:3]1C2.[FH:2] (loss of hydrogen fluoride): broken C1–F2, C3–H4; formed F2–H4; activation energy 282 ± 3 kJ/mol   energy change 177 ± 3 kJ/mol

C[Si@@H]1[C@@H]2C[C@]2(F)[O:3][CH2:2][CH2:1]1 → C[Si@H]([C@@H]1C[C@]1(F)[OH:3])[CH:1]=[CH2:2] (rearrangement): broken C1–H4, C2–O3; formed O3–H4; activation energy 295 ± 3 kJ/mol   energy change 39 ± 3 kJ/mol

C[Si@@H]1CCO[C@:1]2(F)[CH2:2][C@H:3]12 → C[Si@@H]1CCO[C@@H:1](F)[CH:2]=[CH:3]1 (rearrangement): broken C1–C3, C2–H4; formed C1–H4; activation energy 359 ± 3 kJ/mol   energy change -33 ± 3 kJ/mol

C[Si@H]1CCO[C@@:1]2(F)[CH2:2][C@@H:3]12 → C[SiH]1CCO[C:1](F)=[C:3]1[CH3:2] (rearrangement): broken C1–C2, C3–H4; formed C2–H4; activation energy 379 ± 3 kJ/mol   energy change -54 ± 3 kJ/mol

F[C@]12C[C@H]1[Si@@H:2]([CH3:1])[CH2:3]CO2 → F[C@]1(OC[CH3:3])C[C@H]1[SiH:2]=[CH2:1] (rearrangement): broken C1–H4, Si2–C3; formed C3–H4; activation energy 410 ± 3 kJ/mol   energy change 192 ± 3 kJ/mol

C=CC(=O)[OH:3].CC1[C:1](=S)[N:2]1C → C=CC(=O)[O:3][C:1](=S)C(C)[NH:2]C (two become one): broken C1–N2, O3–H4; formed C1–O3, N2–H4; activation energy 118 ± 3 kJ/mol   energy change -97 ± 3 kJ/mol

CC1C(=S)N1[CH3:1].OC(C=[CH2:2])=[O:3] → CC1C(=S)N1[CH2:1][CH2:2]C=C(O)[OH:3] (addition): broken C1–H4; formed C1–C2, H4–O3; activation energy 257 ± 3 kJ/mol   energy change -8 ± 3 kJ/mol

CN1C(=S)[CH:1]1C.OC(C=[CH2:2])=[O:3] → CN1C(=S)[C:1]1(C)[CH2:2]C=C(O)[OH:3] (addition): broken C1–H4; formed C1–C2, H4–O3; activation energy 368 ± 3 kJ/mol   energy change -17 ± 3 kJ/mol

ClC1CC([NH2:3])=[CH:4]1.S=CC[C:1]1=[CH:2]C1 → S=CC[C:1]1([C@H:4]2C(=[NH:3])C[C@@H]2Cl)C[CH2:2]1 (addition): broken N3–H5; formed C1–C4, C2–H5; activation energy 76 ± 4 kJ/mol   energy change -229 ± 4 kJ/mol

C1=C([CH2:2]C=[S:1])C1.ClC1CC([NH2:3])=[CH:4]1 → C1=C(/[CH:2]=C\[SH:1])C1.ClC1CC(=[NH:3])[CH2:4]1 (exchange): broken C2–H5, N3–H6; formed S1–H6, H5–C4; activation energy 76 ± 4 kJ/mol   energy change -29 ± 4 kJ/mol

ClC1CC([NH2:3])=[CH:4]1.S=CC[C:1]1=[CH:2]C1 → S=CC[C@H:1]1C[C@@H:2]1[C@@H:4]1C(=[NH:3])C[C@@H]1Cl (addition): broken N3–H5; formed C1–H5, C2–C4; activation energy 81 ± 4 kJ/mol   energy change -222 ± 4 kJ/mol

NC1=[CH:3]C(Cl)[CH2:4]1.S=CC[C:1]1=[CH:2]C1 → NC1=[CH:4][C@H](Cl)[C@@H:3]1[C:1]1(CC=S)C[CH2:2]1 (addition): broken C4–H5; formed C1–C3, C2–H5; activation energy 92 ± 4 kJ/mol   energy change -210 ± 4 kJ/mol

C=C(N(C)O)[C:1]1(N[SH:2])C(C)=[CH:3]1 → C=C(N(C)O)/[C:1](=[NH+]/[S-:2])C(C)=[CH2:3] (rearrangement): broken C1–C3, S2–H4; formed C3–H4; activation energy 116 ± 3 kJ/mol   energy change -129 ± 3 kJ/mol

CC1=CC1(N[SH:2])C(N(C)O)=[CH2:1] → CC1=CC1(N[S-:2])/C(=[N+](\C)O)[CH3:1] ([1,5] hydrogen shift): broken S2–H3; formed C1–H3; activation energy 123 ± 3 kJ/mol   energy change 89 ± 3 kJ/mol

C=C(N(C)O)[C:1]1([NH:2]S)C(C)=[CH:3]1 → C=C(N(C)O)/[C:1](C(C)=[CH2:3])=[N:2]\S (rearrangement): broken C1–C3, N2–H4; formed C3–H4; activation energy 184 ± 3 kJ/mol   energy change -149 ± 3 kJ/mol

C=C(C1(NS)C=C1C)[N:1]([CH3:2])[OH:3] → C=C(C1(NS)C=C1C)[N:1]=[CH2:2].[OH2:3] (loss of water): broken N1–O3, C2–H4; formed O3–H4; activation energy 239 ± 3 kJ/mol   energy change -81 ± 3 kJ/mol

C1CO[CH:4]=[CH:3]O1.N1OC1C([NH2:1])=[O:2] → C1CO[C@@H:4]([O:2]C([C@@H]2NO2)=[NH:1])[CH2:3]O1 (addition): broken N1–H5; formed O2–C4, H5–C3; activation energy 172 ± 4 kJ/mol   energy change -8 ± 4 kJ/mol

C1CO[CH:3]=[CH:2]O1.O=C(C1NO1)[NH2:1] → O=C([C@@H]1NO1)[NH:1][C@H:2]1OCCO[CH2:3]1 (addition): broken N1–H4; formed N1–C2, H4–C3; activation energy 232 ± 4 kJ/mol   energy change -78 ± 4 kJ/mol

C1=[CH:3]OCCO1.N[C:1](C1NO1)=[O:2] → N[C@:1]([C@H]1NO1)([OH:2])[C:3]1=COCCO1 (addition): broken C3–H4; formed C1–C3, O2–H4; activation energy 304 ± 4 kJ/mol   energy change -6 ± 4 kJ/mol

C1OC12O[O:4][CH2:3]2.P[N:2]=[CH2:1] → P[N:2]1[CH2:1][O:4]OC2(CO2)[CH2:3]1 (two become one): broken C3–O4; formed C1–O4, N2–C3; activation energy 207 ± 3 kJ/mol   energy change -169 ± 3 kJ/mol

C1SC1C([CH3:3])=[NH:4].Cl/[CH:1]=[CH:2]/C1CN1 → Cl[CH2:1][C@H:2]([C@H]1CN1)[NH:4]C([C@H]1CS1)=[CH2:3] (addition): broken C3–H5; formed C1–H5, C2–N4; activation energy 169 ± 4 kJ/mol   energy change -85 ± 4 kJ/mol

C[C:2](C1CS1)=[NH:3].Cl/C=C/C1C[NH:1]1 → C[C@@:2]([C@H]1CS1)([N:1]1C[C@@H]1/C=C/Cl)[NH2:3] (addition): broken N1–H4; formed N1–C2, H4–N3; activation energy 169 ± 4 kJ/mol   energy change -76 ± 4 kJ/mol

ClC1=[CH:1]C[S:2][S:3]1 → ClC([CH:1]1C[S:2]1)=[S:3] ([1,3] shift of a group): broken S2–S3; formed C1–S2; activation energy 212 ± 9 kJ/mol   energy change 43 ± 2 kJ/mol

ClC1=C[CH2:1][S:2][S:3]1 → ClC(/C=[CH:1]\[SH:2])=[S:3] (rearrangement): broken C1–H4, S2–S3; formed S2–H4; activation energy 250 ± 9 kJ/mol   energy change 30 ± 2 kJ/mol

ClC1=[CH:1][CH2:2][S:3][S:4]1 → ClC([CH2:1][CH:2]=[S:3])=[S:4] (rearrangement): broken C2–H5, S3–S4; formed C1–H5; activation energy 268 ± 9 kJ/mol   energy change 59 ± 2 kJ/mol

C1=[C:2]([Cl:1])[S:4][S:3]C1 → C1=[C:2]([S:4][Cl:1])[S:3]C1 (rearrangement): broken Cl1–C2, S3–S4; formed Cl1–S4, C2–S3; activation energy 318 ± 2 kJ/mol   energy change 85 ± 2 kJ/mol